Isomers, calculated energies in kcal/mol (gas phase, electronic energies; best shapes found; machine-learned potential, ±0.8 kcal/mol)

CC#CCCC(Cl)S(C)(=O)=O  0.0
CC(O)=C=CCC(Cl)S(C)=O  13.6
C=S1(=O)OC(C)=CCCC1Cl  27.4
C=S(=O)(O)C(Cl)CCC#CC  47.9
CC#CCCC(Cl)=S(C)(=O)O  48.5

CC#CC(Cl)CCC(C)=O  0.0
CC#CC(Cl)CCCC=O  8.4
CC#CC(Cl)C/C=C\CO  21.5
CC#C[C@H](Cl)CC[C@@H]1CO1  30.0